Computed activation energies (gas phase, no zero-point energy; closed-shell steps only; machine-learned potential, ±4 kJ/mol)

{"reactant": "CC(=O)OCc1cccc(ON=O)c1", "reactions_kj_mol": [{"product": "C=C1C=C(ON=O)C=CC1OC(C)=O", "barrier": 260, "type": "[3,3] sigmatropic shift"}, {"product": "C[C@]12OCC3=C[C@](ON=O)(C=C[C@H]31)O2", "barrier": 311}]}

{"reactant": "CC#Cc1cccc(CSC)c1", "reactions_kj_mol": [{"product": "C=C1C=C(C#CC)C=CC1.C=S", "barrier": 256}]}